Loss of hydrogen chloride, calculated barrier and reaction energy (gas phase, no zero-point energy; products apart; closed-shell steps only)

barrier, reaction energy in kcal/mol
C#CC(O)/C=N\C(=O)Cl>>C#CC1C=NC(=O)O1.Cl  26.1 ± 0.6  -5.7 ± 0.6
CC(=S)/C(=C/S)C(C)Cl>>C/C=C(\C=S)C(C)=S.Cl  27.1 ± 0.6  16.2 ± 0.6
C/C(C=N)=C(/C)NCl>>C=C(C=N)C(C)=N.Cl  34.5 ± 0.6  -11.2 ± 0.6
C#COC(C)(C)[C@@H]1C[C@H](Cl)O1>>C#COC(C)(C)C1C=CO1.Cl  49.2 ± 0.8  26.8 ± 0.8
CC(C)C(Cl)PO>>CC(C)/C=P\O.Cl  50.5 ± 0.5  13.2 ± 0.5
CC=C=C1CC(Cl)O1>>CC=C=C1C=CO1.Cl  51.1 ± 0.6  27.6 ± 0.6
CC(=S)/C(=C/S)C(C)Cl>>C=C/C(=C\S)C(C)=S.Cl  52.0 ± 0.6  15.0 ± 0.6
CC(C)C(Cl)PO>>CC(C)/C=P/O.Cl  52.6 ± 0.5  12.3 ± 0.5
NC1=CCC(Cl)(Cl)C1>>Cl.NC1=CCC(Cl)=C1  53.3 ± 0.6  13.6 ± 0.6
ClC/C=C/CBr>>C=C/C=C/Br.Cl  61.1 ± 0.4  16.4 ± 0.4
C=C(Cl)C#CC>>C=C=C=C=C.Cl  67.5 ± 0.5  35.8 ± 0.4
CC1(C)CC1(Cl)C#N>>CC1(C)C=C1C#N.Cl  80.1 ± 2.1  39.3 ± 0.6